Computed reactant, transition state and product (gas phase, electronic energies; ±0.6 kcal/mol)

O[C@@H]1CN=C[C@H](F)O1 → O=CC/N=C\C(O)F

Reactant (Å):
O 0.71 -1.88 1.17
C 0.59 -1.01 0.09
C 1.06 0.39 0.43
N 0.74 1.37 -0.62
C -0.45 1.25 -1.06
C -1.39 0.19 -0.55
F -1.90 0.64 0.67
O -0.77 -1.02 -0.38
H 0.12 -1.56 1.86
H 1.19 -1.44 -0.71
H 0.60 0.71 1.36
H 2.14 0.37 0.58
H -0.80 1.94 -1.83
H -2.24 0.02 -1.20

Transition state (Å), 48.1 kcal/mol above it:
O 0.66 -1.78 1.24
C 0.92 -1.03 0.22
C 1.21 0.44 0.40
N 0.71 1.30 -0.69
C -0.51 1.16 -1.00
C -1.44 0.16 -0.33
F -1.74 0.62 0.94
O -0.79 -1.05 -0.26
H -0.54 -1.57 0.78
H 1.37 -1.47 -0.68
H 0.77 0.76 1.35
H 2.29 0.57 0.47
H -0.92 1.81 -1.77
H -2.39 0.05 -0.85

Product (Å), at 10.3 kcal/mol:
O 2.11 -1.85 1.10
C 1.64 -1.13 0.26
C 1.22 0.30 0.55
N 0.82 0.98 -0.67
C -0.39 0.98 -1.03
C -1.57 0.37 -0.28
F -1.74 1.03 0.93
O -1.30 -0.96 -0.06
H -2.09 -1.38 0.31
H 1.49 -1.47 -0.78
H 0.45 0.26 1.32
H 2.09 0.82 0.96
H -0.64 1.48 -1.96
H -2.50 0.52 -0.83

Changing bonds at start, saddle and product (Å; atoms numbered as listed): O1-H9 0.96, 1.30, 4.30; C2-O8 1.43, 1.78, 2.97; O8-H9 2.47, 1.19, 0.96